Calculated reactions, lowest barriers found (electronic energies, gas phase; reactants and products apart; closed-shell steps only; from a machine-learned potential)

{
 "reactant": "C#CCNC(C)=O.C=COC",
 "reactions_kj_mol": [
  {
   "product": "COCCC=C=CNC(C)=O",
   "barrier": 130,
   "reaction_energy": -103,
   "error": 3,
   "type": "addition"
  },
  {
   "product": "C#CC/N=C(/C)OCCOC",
   "barrier": 252,
   "reaction_energy": 28,
   "error": 3,
   "type": "addition"
  }
 ]
}

{
 "reactant": "C1COCC(B2CC2)C1",
 "reactions_kj_mol": [
  {
   "product": "CCB1[C@H]2CC[C@@H]1OC2",
   "barrier": 134,
   "reaction_energy": -71,
   "error": 3
  },
  {
   "product": "C=CBC1CCCOC1",
   "barrier": 190,
   "reaction_energy": -48,
   "error": 3
  },
  {
   "product": "CC=BC1CCCOC1",
   "barrier": 191,
   "reaction_energy": 20,
   "error": 3
  },
  {
   "product": "C=C(CCCO)B1CC1",
   "barrier": 253,
   "reaction_energy": 36,
   "error": 3
  },
  {
   "product": "C=CCC(CO)B1CC1",
   "barrier": 343,
   "reaction_energy": 54,
   "error": 3
  }
 ]
}

{
 "reactant": "N/C=N/C[SiH3]",
 "reactions_kj_mol": [
  {
   "product": "N=CNC[SiH3]",
   "barrier": 202,
   "reaction_energy": 3,
   "error": 1,
   "type": "[1,3] hydrogen shift"
  }
 ]
}

{
 "reactant": "CC=C=C=C1CO[SiH2]S1",
 "reactions_kj_mol": [
  {
   "product": "CCC#CC1=CO[SiH2]S1",
   "barrier": 251,
   "reaction_energy": -48,
   "error": 3,
   "type": "[1,5] hydrogen shift"
  },
  {
   "product": "C=CC#CC1CO[SiH2]S1",
   "barrier": 275,
   "reaction_energy": -18,
   "error": 3,
   "type": "[1,5] hydrogen shift"
  }
 ]
}

{
 "reactant": "COCCN=N",
 "reactions_kj_mol": [
  {
   "product": "COCC=[N+]=[N-].[H][H]",
   "barrier": 238,
   "reaction_energy": 119,
   "error": 2,
   "type": "loss of hydrogen"
  },
  {
   "product": "C=CN=N.CO",
   "barrier": 277,
   "reaction_energy": 56,
   "error": 2,
   "type": "loss of methanol"
  },
  {
   "product": "C=NNC.C=O",
   "barrier": 341,
   "reaction_energy": 47,
   "error": 2,
   "type": "loss of formaldehyde"
  },
  {
   "product": "C.N=NCC=O",
   "barrier": 388,
   "reaction_energy": 3,
   "error": 9,
   "type": "loss of methane"
  }
 ]
}

{
 "reactant": "NC(=O)CF.Oc1ccccc1",
 "reactions_kj_mol": [
  {
   "product": "N[C@](O)(CF)[C@@H]1C=CC=CC1=O",
   "barrier": 131,
   "reaction_energy": 77,
   "error": 4,
   "type": "addition"
  },
  {
   "product": "N[C@](O)(CF)[C@H]1C=CC=CC1=O",
   "barrier": 146,
   "reaction_energy": 74,
   "error": 4,
   "type": "addition"
  },
  {
   "product": "N[C@]1(CF)O[C@@H]2C=C[C@H]1C(O)=C2",
   "barrier": 237,
   "reaction_energy": 158,
   "error": 4,
   "type": "[4+2] cycloaddition"
  },
  {
   "product": "N=C(CF)OC1C=C(O)C=CC1",
   "barrier": 249,
   "reaction_energy": 123,
   "error": 4,
   "type": "addition"
  },
  {
   "product": "N=C(CF)OC1C=CC=C(O)C1",
   "barrier": 281,
   "reaction_energy": 129,
   "error": 4,
   "type": "addition"
  },
  {
   "product": "NC(=O)[C@H](F)[C@@H]1C=C[C@@H](O)C=C1",
   "barrier": 327,
   "reaction_energy": 50,
   "error": 4,
   "type": "addition"
  }
 ]
}